Loss of methanol, calculated (gas phase, no zero-point energy; products apart; closed-shell steps only; machine-learned potential)

barrier, reaction energy in kcal/mol
- CCC(Br)(CCl)OC → C/C=C(/Br)CCl.CO: 77.8 ± 0.6, 24.0 ± 0.6
- C=C/C(C)=C\COC → C=C=C(C)C=C.CO: 73.0 ± 0.3, 25.8 ± 0.3
- CO[C@@H]1CC[C@H](O)NN1 → CO.OC1CCC=NN1: 58.1 ± 0.6, 9.8 ± 0.6
- COC1(N)CN1C → CN1C=C1N.CO: 80.0 ± 0.5, 56.2 ± 0.5
- CCN1CCN(OC)CC1=O → CCN1CCN=CC1=O.CO: 54.6 ± 0.8, -17.2 ± 0.8
- C=CC(C=O)O/C=C/COC → C=C=COC(C=C)C=O.CO: 71.3 ± 0.5, 28.1 ± 0.5
- C=CC(OC)O/C=C\Cl → C=C=CO/C=C\Cl.CO: 81.8 ± 0.6, 35.0 ± 0.6
- C=CC(COC)O/C=C/Cl → C=CC(=C)O/C=C/Cl.CO: 68.7 ± 0.7, 8.8 ± 0.7
- COC(C)=C=CCCF → C=C=C=CCCF.CO: 81.7 ± 0.7, 29.1 ± 0.6
- CO[C@@H](S)[C@@H](CN)SC → CO.CSC(C=S)CN: 37.5 ± 0.6, 15.4 ± 0.6
- CC[C@@](O)(OC)[C@H](C)N → CCC(=O)C(C)N.CO: 49.9 ± 0.6, 14.3 ± 0.6
- COC(Cl)=C=CC(C)SC → CO.CS/C(C)=C/C#CCl: 70.8 ± 0.7, 18.5 ± 0.7